Lowest calculated barriers found (gas phase, no zero-point energy; products apart; closed-shell steps only; from a machine-learned potential, ±0.7 kcal/mol)

reactant: CCON(C)[C@@H](CC)[C@H]1CN1
product: [CH2-]/[NH+]=C/C(CC)N(C)OCC
reaction energy: +20 kcal/mol
barrier: 48 kcal/mol

reactant: CCON(C)[C@@H](CC)[C@H]1CN1
product: CC/C(=N\C)C1CN1.CCO
reaction energy: -22 kcal/mol
barrier: 58 kcal/mol

reactant: C=C1B[BH-]2[O+]3CC1C23C=S
product: C=C1B[C@@]2(C=S)BOC[C@@H]12
reaction energy: -59 kcal/mol
barrier: 14 kcal/mol

reactant: C=C1B[BH-]2[O+]3CC1C23C=S
product: C=C1BBO[C@@]2(C=S)C[C@@H]12
reaction energy: -38 kcal/mol
barrier: 31 kcal/mol

reactant: CC(CO)ONCCN
product: C/C=C\O.NCCNO
reaction energy: +15 kcal/mol
barrier: 75 kcal/mol

reactant: CC(CO)ONCCN
product: C=C(C)ONCCN.O
reaction energy: +8 kcal/mol
barrier: 79 kcal/mol

reactant: CCOC(C)(F)CN(C)C
product: C=C(CN(C)C)OCC.F
reaction energy: +20 kcal/mol
barrier: 53 kcal/mol

reactant: CCOC(C)(F)CN(C)C
product: C=C.CN(C)CC(C)(O)F
reaction energy: +13 kcal/mol
barrier: 68 kcal/mol